Calculated reaction energies (electronic energies, gas phase; relative to separate molecules; products apart, ions in contact)

**CC/N=C1\CCSCN1**

| product | reaction energy (kJ/mol) | kind |
|---|---|---|
| CCNC1=NCSCC1 | -24 ± 3 | [1,3] hydrogen shift |

**C/C(P)=C/C(F)[SiH2]O**

| product | reaction energy (kJ/mol) | kind |
|---|---|---|
| CC(=P)/C=C/[SiH2]O.F | +7 ± 2 | loss of hydrogen fluoride |
| CC(P)/C=C/F.O=[SiH2] | +180 ± 2 |  |
| C/C(P)=C/C=[SiH]/O.F | +97 ± 2 | loss of hydrogen fluoride |

**C1N[C@H]2S[C@H]2O1.C=NCCN=N**

| product | reaction energy (kJ/mol) | kind |
|---|---|---|
| C=NCC/N=N/[C@H]1OCN[C@H]1S | -93 ± 4 |  |
| C=NCC[N+]#N.[S-]C1COCN1 | +85 ± 9 |  |
| C=NCC/N=N\SC1COCN1 | -64 ± 4 |  |

**NC1=C(S)OCC=C1**

| product | reaction energy (kJ/mol) | kind |
|---|---|---|
| C=C/C=C(/N)C(=O)S | -26 ± 2 | ring opening |
| NC1=C([S-])[OH+]CC=C1 | +138 ± 2 | [1,3] hydrogen shift |
| NC1=CC=COC1S | -17 ± 2 | [1,5] hydrogen shift |
| N[C@H]1[C@@H]2C=CO[C@]12S | +66 ± 2 |  |
| N=C1C=CCOC1=S.[H][H] | +94 ± 2 | loss of hydrogen |